Calculated relative energies of isomers, kcal/mol (gas phase, no zero-point energy; best shapes found)

CC(=S)OCC(=O)O < CC1(S)OCC(=O)O1 < CC(=S)OC(=O)CO < C=C(S)OCC(=O)O < C=C1OCC(O)(O)S1 < CC1OCC(=O)OS1 < CC(=S)OC=C(O)O < CC1(S)OC=C(O)O1 < CC([S-])/[O+]=C\C(=O)O
0.0, 2.4 ± 0.6, 13.1 ± 0.6, 18.6 ± 0.6, 21.7 ± 0.6, 25.1 ± 0.6, 26.0 ± 0.6, 30.9 ± 0.6, 57.4 ± 2.1